Calculated relative energies of isomers, kcal/mol (gas phase, electronic energies; best shapes found; ±0.6 kcal/mol)

CSC(=S)CP(C)C  0.0
CS/C(S)=C/P(C)C  11.9
CSC1(S)CP(C)C1  13.5

CSC1(NO)CCNC1=O  0.0
CSC1(NO)CCN=C1O  14.9
CSC1(CCN)NOC1=O  22.2
CS[C@@]12CCN[C@]1(O)ON2  25.7

C#CCCS(=O)[O-]  0.0
[C-]#CCCS(=O)O  30.7
O=S1CC[C-]=CO1  35.6
C#CC/C=S(\[O-])O  38.5
C#CC/C=S(/[O-])O  39.2

O=NNC(=O)C(=O)CF  0.0
N=C(CF)C(=O)ON=O  8.3
O=NO[C@@]12N[C@]1(CF)O2  90.7

N=CC1=CC=CC1  0.0
C=CCC#CC=N  39.5
C1#CCCCN=C1  47.6
CC1CC1=C=C=N  59.3
C1=CNCC2CC=12  75.8
C1=CNC2CC=1C2  78.0

O=N/N=C(\C(F)=C/Cl)N1CC1  0.0
O=NN(F)C1=NCC/C1=C\Cl  3.9
F/N=N/OC(Cl)C#CN1CC1  56.0
O=NN(F)C(=C=CCl)N1CC1  61.2
O=NN(F)[C-](/C=C/Cl)[N+]1=CC1  79.3